Computed activation energies (gas phase, no zero-point energy; relative to separate molecules; machine-learned potential)

Start: C=C1SC(C)(N)C1=C
* C=C(S)C(=C)C(C)=N, activation energy 113 ± 2 kJ/mol
* C=C(N)C(=C)C(=C)S, activation energy 126 ± 2 kJ/mol
* C/C(N)=C1/CCC1=S, activation energy 170 ± 9 kJ/mol
* C=C(N)C(=C)C(C)=S, activation energy 202 ± 2 kJ/mol
Start: C=CC/C(C=C)=C(/O)ON
* C=CC/C(=C/C)C(=O)ON, activation energy 90 ± 3 kJ/mol
* C=C[C@@]12C[C@@H]1C[C@]2(O)ON, activation energy 325 ± 9 kJ/mol
Start: C=C1[C@@H](C)[C@@H]1N.C=N[C]C1=CC1
* C=N[C@@]1(C2=CC2)C[C@]12[C@@H](C)[C@@H]2N, activation energy 29 ± 4 kJ/mol
Start: CCC(=O)ON(S)C(O)Cl
* CCC(=O)ON(S)C=O.Cl, activation energy 87 ± 3 kJ/mol
* CCC(=O)O.OC(Cl)N=S, activation energy 110 ± 3 kJ/mol
* CC[C@@]1(O)O[C@@H](Cl)N(S)O1, activation energy 157 ± 3 kJ/mol
* CCC(=O)O.O/C(Cl)=N/S, activation energy 165 ± 3 kJ/mol
* CCC(=O)ONS.O=CCl, activation energy 193 ± 3 kJ/mol
Start: C=CC(O)(Cl)C#CC
* C=CC(=O)C#CC.Cl, activation energy 114 ± 2 kJ/mol
* C=C=C1[C@@H](C)[C@@]1(O)Cl, activation energy 230 ± 2 kJ/mol
* C=CC(Cl)=C=C(C)O, activation energy 280 ± 2 kJ/mol
* C#C.CC=C=C(O)Cl, activation energy 311 ± 2 kJ/mol
* C#CC.C=CC(=O)Cl, activation energy 334 ± 3 kJ/mol
Start: C=CCC(C)(N=C)OO
* C=CCC/N=C(/C)OO, activation energy 124 ± 3 kJ/mol
* C=N[C@@]1(C)C[C@@H](C)OO1, activation energy 217 ± 3 kJ/mol
* C=C/C=C(\C)N=C.OO, activation energy 241 ± 3 kJ/mol
* C=CCC1(C)NCOO1, activation energy 241 ± 3 kJ/mol
* C=CC.C=NC(=C)OO, activation energy 260 ± 3 kJ/mol